Easiest reactions found, calculated (gas phase, electronic energies; closed-shell steps only)

# C[C@H]1[SiH2]C[C@]2(C)CCC[C@H]1C2
- CC1/C=C\CCC(C)(C)C[SiH2]1: barrier 99.8 ± 2.1 kcal/mol, reaction energy +19.1 ± 0.8 kcal/mol
- C=C1CCC[C@@H](C)[C@@H](C)[SiH2]C1: barrier 116.4 ± 0.8 kcal/mol, reaction energy +21.5 ± 0.8 kcal/mol